Computed reactions and their energies (gas phase, electronic energies; closed-shell steps only; ±0.5 kcal/mol)

CC1=C([S:2][CH3:1])C1=[O:3] → CC1=C([O:3][CH3:1])C1=[S:2] ([1,5] shift of a group): broken C1–S2; formed C1–O3; energy change 15 kcal/mol

CSC1=C([CH3:1])C1=[O:2] → CSC1=C([OH:2])C1=[CH2:1] ([1,5] hydrogen shift): broken C1–H3; formed O2–H3; energy change 28 kcal/mol